Computed reactant, transition state and product (gas phase, no zero-point energy; ±0.6 kcal/mol)

O=C1OC=CCP1 → C1=COPC1.[C-]#[O+] (loss of carbon monoxide)

Start (Å)
O 1.07 2.61 0.22
C 0.55 1.54 0.30
O 1.07 0.62 1.18
C 0.54 -0.65 1.26
C -0.14 -1.29 0.32
C -0.51 -0.66 -1.00
P -1.00 1.08 -0.61
H 0.81 -1.10 2.21
H -0.46 -2.29 0.54
H -1.35 -1.18 -1.45
H 0.33 -0.71 -1.70
H -0.57 1.73 -1.79

Saddle point (Å), 42.9 kcal/mol above the start
O 1.66 2.82 0.18
C 0.81 2.10 -0.06
O -0.07 0.54 1.28
C 0.42 -0.71 1.24
C 0.12 -1.46 0.17
C -0.77 -0.75 -0.80
P -0.67 1.09 -0.39
H 1.04 -1.01 2.07
H 0.47 -2.46 0.02
H -1.82 -1.01 -0.65
H -0.52 -0.90 -1.84
H -0.33 1.45 -1.75

Product (Å), -0.5 kcal/mol from the start
O 2.05 3.54 1.28
C 1.65 3.26 0.26
O 0.09 0.57 0.79
C 0.45 -0.76 0.86
C -0.15 -1.60 0.02
C -1.19 -0.94 -0.85
P -0.79 0.85 -0.61
H 1.18 -0.98 1.62
H 0.04 -2.67 0.02
H -2.20 -1.17 -0.50
H -1.12 -1.21 -1.90
H 0.31 0.82 -1.51

Bond lengths, start to saddle to product (Å; atoms in order): C2–O3 1.37, 2.23, 3.15; C2–P7 1.85, 1.83, 3.53; O3–P7 2.77, 1.86, 1.68


CN/N=C(\N)C(C)(C)C → C=N.CC(C)(C)C(=N)N

Start (Å)
C -2.11 -1.27 -2.61
N -1.17 -1.56 -1.54
N -0.73 -0.34 -0.97
C 0.08 -0.51 0.02
N 0.41 -1.77 0.49
C 0.66 0.69 0.74
C 0.11 1.98 0.15
C 0.28 0.61 2.22
C 2.18 0.68 0.60
H -1.58 -0.77 -3.41
H -2.51 -2.21 -2.99
H -2.93 -0.62 -2.29
H -1.65 -2.09 -0.81
H 1.25 -1.82 1.04
H 0.38 -2.47 -0.24
H 0.36 2.07 -0.91
H -0.97 2.03 0.24
H 0.54 2.83 0.69
H -0.81 0.61 2.34
H 0.67 -0.28 2.70
H 0.68 1.48 2.75
H 2.48 0.71 -0.45
H 2.64 -0.20 1.06
H 2.60 1.56 1.10

Saddle point (Å), 68.7 kcal/mol above the start
C -1.77 -1.35 -2.45
N -1.46 -1.94 -1.15
N -1.16 -0.70 -0.42
C 0.01 -0.63 0.19
N 0.69 -1.78 0.43
C 0.56 0.70 0.65
C -0.20 1.85 0.00
C 0.41 0.77 2.17
C 2.04 0.80 0.28
H -0.96 -1.52 -3.16
H -2.74 -1.67 -2.83
H -1.49 -0.03 -1.23
H -2.30 -2.29 -0.71
H 1.68 -1.71 0.54
H 0.33 -2.55 -0.12
H -0.12 1.82 -1.08
H -1.26 1.83 0.27
H 0.23 2.79 0.35
H -0.64 0.73 2.46
H 0.93 -0.05 2.66
H 0.82 1.71 2.54
H 2.19 0.68 -0.80
H 2.66 0.07 0.81
H 2.41 1.79 0.56

Product (Å), -6.5 kcal/mol from the start
C -1.43 -3.33 -3.13
N -0.88 -2.76 -2.14
N -1.20 -0.12 -0.68
C -0.13 -0.15 0.03
N 0.59 -1.32 0.10
C 0.43 1.00 0.88
C -0.46 2.23 0.78
C 0.50 0.56 2.34
C 1.83 1.37 0.38
H -1.02 -4.26 -3.51
H -2.31 -2.94 -3.64
H -1.66 0.78 -0.59
H -1.35 -1.89 -1.88
H 1.55 -1.26 0.37
H 0.35 -2.03 -0.58
H -0.53 2.60 -0.25
H -1.47 2.03 1.14
H -0.04 3.03 1.38
H -0.49 0.28 2.71
H 1.15 -0.30 2.48
H 0.87 1.38 2.95
H 1.81 1.63 -0.68
H 2.54 0.56 0.51
H 2.20 2.22 0.94

Changing bonds at start, saddle and product (Å; atoms numbered as listed): C1–H12 1.09, 1.82, 4.83; N2–N3 1.42, 1.47, 3.04; N3–H12 2.59, 1.11, 1.01